Loss of methane, calculated barrier and reaction energy (gas phase, no zero-point energy; products apart, ions in contact; closed-shell steps only; machine-learned potential)

(barrier, reaction energy; kcal/mol)
- CC/C=C(/CC)[SiH](C)S → C.CC/C=C(/CC)[SiH]=S: 54.5 ± 0.6, 22.1 ± 0.6
- C/[O+]=C/c1ccccc1 → C.[O+]#Cc1ccccc1: 76.5 ± 0.4, 5.7 ± 0.4
- CSC(C)N → C.CSC=N: 85.4 ± 2.0, 13.2 ± 0.4
- CC(=O)N[C@@H]1C[C@@H]1C(F)F → C.O=C=N[C@@H]1C[C@@H]1C(F)F: 86.5 ± 0.7, 16.7 ± 0.7
- C=C(C)C(N)CNC(C)=O → C.C=C(C)C(N)CN=C=O: 88.1 ± 0.7, 16.9 ± 0.7
- CC(N)CC(=O)O → C.N=CCC(=O)O: 89.8 ± 2.1, 18.3 ± 0.5